Calculated relative energies of isomers, kcal/mol (electronic energies, gas phase; best shapes found; ±0.7 kcal/mol)

isomer,energy
OC(=P)C1=NC1=S,0.0
O=C(P)C1=NC1=S,3.1
PC1=C2N=C2SO1,56.2

isomer,energy
CC[C@@](N)(OC)[C@H](S)C=O,0.0
CCC(N)(OC)/C(S)=C\O,2.5
CC[C@@](N)(OC)[C@@H]1S[C@@H]1O,4.3
CCC(N)(OC)O/C=C\S,7.8
CCC([NH3+])(OC)/C(S)=C/[O-],40.2